Substituent effects on [R]CC(=O)SC with vinyl alcohol (addition), calculated (electronic energies, gas phase; relative to separate molecules; lowest routes found; from a machine-learned potential, ±3 kJ/mol)

R = acetamido: C=CO.CSC(=O)CNC(C)=O → C=COC(O)(CNC(C)=O)SC

barrier, reaction energy (kJ/mol)
ethynyl: 161, -4
aminomethyl: 164, 17
vinyl: 166, -3
acetamido: 172, -1
mercapto: 176, -1